Calculated relative energies of isomers, kJ/mol (electronic energies, gas phase; best shapes found; ±2 kJ/mol)

CCC(C)NC=O  0
C[C@H]1CC[C@H](O)N1  38
CC(N)CCC=O  66

C/C=C\N=C(\F)C(C)=O  0
CC(=O)[C@]1(F)N=C[C@H]1C  32
CC1=CN2[C@@](C)(O)[C@@]12F  175